Computed reactions and their energies (electronic energies, gas phase; relative to separate molecules; machine-learned potential, ±0.04 eV)

C#N.O=C1C=CC(=O)C([N+](=O)[O-])=C1

| product | reaction energy (eV) | kind |
|---|---|---|
| O=C1C=CC(=O)C2N=CO[N+]([O-])=C12 | -0.29 | [4+2] cycloaddition |
| O=C1C=CC(=O)C(N2OC=NO2)=C1 | 0.92 | [3+2] cycloaddition |
| O=NO/C=N\C1=CC(=O)C=CC1=O | -0.92 |  |

C#CC1=CC(=O)C=CC1=O.C#N

| product | reaction energy (eV) | kind |
|---|---|---|
| O=C1C=CC(=O)C2C=NC=C=C12 | 0.31 | [4+2] cycloaddition |
| C#CC1=CC2=CC(N=CO2)C1=O | 2.09 | [4+2] cycloaddition |